Computed activation energies (gas phase, no zero-point energy; relative to separate molecules; closed-shell steps only)

Reactant: C=CCC(=O)C(=O)SN
Product: C=CCC1(O)NSC1=O
Barrier: 49 ± 1 kcal/mol

Reactant: C=CCC(=O)C(=O)SN
Product: C=CC(C=O)C(=O)SN
Barrier: 62 ± 1 kcal/mol

Reactant: C=CCC(=O)C(=O)SN
Product: O=C1CCCNSC1=O
Barrier: 84 ± 1 kcal/mol

* * *

Reactant: CCC(S)(C=S)OC(C)(C)Br
Product: CC(C)=O.CCC(=S)C(S)Br
Barrier: 38 ± 1 kcal/mol

Reactant: CCC(S)(C=S)OC(C)(C)Br
Product: CC(C)(O)Br.CCC(=S)C=S
Barrier: 42 ± 1 kcal/mol

Reactant: CCC(S)(C=S)OC(C)(C)Br
Product: CCC1(OC(C)(C)Br)CSS1
Barrier: 50 ± 2 kcal/mol

Reactant: CCC(S)(C=S)OC(C)(C)Br
Product: CC(C)(O)Br.CCC(S)=C=S
Barrier: 62 ± 1 kcal/mol

* * *

Reactant: CC1CSC1=S.ClC1=CNCN1
Product: C[C@@H]1CS[C@H]1S[C@@H]1NCN=C1Cl
Barrier: 20 ± 1 kcal/mol

Reactant: CC1CSC1=S.ClC1=CNCN1
Product: C[C@@H]1CS[C@@H]1S[C@@]1(Cl)C=NCN1
Barrier: 24 ± 1 kcal/mol

Reactant: CC1CSC1=S.ClC1=CNCN1
Product: CC(=C=S)CSC1(Cl)CNCN1
Barrier: 27 ± 1 kcal/mol

* * *

Reactant: CC1(F)SC/C1=C/Cl
Product: C/C(F)=C1/CSC1Cl
Barrier: 45 ± 2 kcal/mol

Reactant: CC1(F)SC/C1=C/Cl
Product: C=C1SC/C1=C/Cl.F
Barrier: 53 ± 1 kcal/mol

Reactant: CC1(F)SC/C1=C/Cl
Product: C=C(C(C)=S)C(F)Cl
Barrier: 71 ± 2 kcal/mol

Reactant: CC1(F)SC/C1=C/Cl
Product: FC1CSC/C1=C/Cl
Barrier: 84 ± 1 kcal/mol

* * *

Reactant: C=C(C)C(C)CN1CC1
Product: C=C(C)C(C)/C=N/CC
Barrier: 66 ± 2 kcal/mol

Reactant: C=C(C)C(C)CN1CC1
Product: C=C(C)C(C)C[NH+]1[CH-]C1
Barrier: 67 ± 1 kcal/mol

* * *

Reactant: C[C@@H]1C[C@@]1(F)CC(=N)O
Product: C[C@@H]1C[C@@]1(F)CC(N)=O
Barrier: 35 ± 1 kcal/mol

Reactant: C[C@@H]1C[C@@]1(F)CC(=N)O
Product: C[C@@H]1C[C@@]1(F)CC#N.O
Barrier: 65 ± 1 kcal/mol

Reactant: C[C@@H]1C[C@@]1(F)CC(=N)O
Product: C[C@@H]1C[C@@]1(F)/C=C(/N)O
Barrier: 71 ± 1 kcal/mol

Reactant: C[C@@H]1C[C@@]1(F)CC(=N)O
Product: C=CC(C)(F)CC(=N)O
Barrier: 76 ± 1 kcal/mol

Reactant: C[C@@H]1C[C@@]1(F)CC(=N)O
Product: CC1C=C1CC(=N)O.F
Barrier: 82 ± 1 kcal/mol

Reactant: C[C@@H]1C[C@@]1(F)CC(=N)O
Product: C[C@@H]1C[C@]1(C)F.N=C=O
Barrier: 90 ± 1 kcal/mol

* * *

Reactant: C=C=C/C=N/SC
Product: C=C1C=CN1SC
Barrier: 33 ± 1 kcal/mol

Reactant: C=C=C/C=N/SC
Product: C#C/C=C\NSC
Barrier: 46 ± 1 kcal/mol

Reactant: C=C=C/C=N/SC
Product: C=C=CC=N.C=S
Barrier: 60 ± 1 kcal/mol

Reactant: C=C=C/C=N/SC
Product: C=C=C=CNSC
Barrier: 64 ± 1 kcal/mol

* * *

Reactant: CC1C=CC(CF)=C1
Product: CC1=CC(CF)=CC1
Barrier: 28 ± 1 kcal/mol

Reactant: CC1C=CC(CF)=C1
Product: CC1C=CC=C1CF
Barrier: 45 ± 1 kcal/mol

Reactant: CC1C=CC(CF)=C1
Product: FCC1=CC[C@@H]2C[C@H]12
Barrier: 76 ± 1 kcal/mol

Reactant: CC1C=CC(CF)=C1
Product: FCC1=C[C@@H]2C[C@@H]2C1
Barrier: 76 ± 1 kcal/mol

* * *

Reactant: C=C(N(C)C)C(C)(C)C=O
Product: C#CN(C)C.CC(C)=CO
Barrier: 68 ± 1 kcal/mol

Reactant: C=C(N(C)C)C(C)(C)C=O
Product: C=CN(C)C.CC(C)=C=O
Barrier: 79 ± 1 kcal/mol

Reactant: C=C(N(C)C)C(C)(C)C=O
Product: CC/C(=N/C)C(C)(C)C=O
Barrier: 88 ± 1 kcal/mol

Reactant: C=C(N(C)C)C(C)(C)C=O
Product: C=C(C(C)C)N(C)CC=O
Barrier: 91 ± 1 kcal/mol

* * *

Reactant: N/N=C1\NC1(S)C=O
Product: NN=C=[NH+]/C(S)=C\[O-]
Barrier: 35 ± 1 kcal/mol

Reactant: N/N=C1\NC1(S)C=O
Product: N/N=C(\N)C(=S)C=O
Barrier: 35 ± 1 kcal/mol

Reactant: N/N=C1\NC1(S)C=O
Product: N/N=C1N=C\1C=O.S
Barrier: 55 ± 1 kcal/mol

* * *

Reactant: CONCS.O=C1N=CC1F
Product: CO[NH2+]CS[C@@]1([O-])N=C[C@H]1F
Barrier: 33 ± 1 kcal/mol

Reactant: CONCS.O=C1N=CC1F
Product: CON(CS)C(=O)C(F)C=N
Barrier: 36 ± 1 kcal/mol

* * *

Reactant: CC#CC(C)(F)C(=O)S
Product: CC#CC(C)(F)C(O)=S
Barrier: 33 ± 1 kcal/mol

Reactant: CC#CC(C)(F)C(=O)S
Product: CC#CC1(C)OC1=S.F
Barrier: 40 ± 1 kcal/mol

Reactant: CC#CC(C)(F)C(=O)S
Product: CC=C=C(C)F.O=C=S
Barrier: 40 ± 1 kcal/mol

Reactant: CC#CC(C)(F)C(=O)S
Product: CC#CC(C)F.O=C=S
Barrier: 73 ± 1 kcal/mol